Isomers by computed energy, kcal/mol (gas phase, no zero-point energy; best shapes found; machine-learned potential, ±0.5 kcal/mol)

C[C@H]1NS[C@H](Br)O1  0
C[C@H]1NS[C@@H](Br)O1  0
C=COC(N)SBr  11
NS[C@H]1C[C@H](Br)O1  17
C=COC(Br)SN  21
NS[C@H]1O[C@H]1CBr  23

C=C(N)/N=C\C#N  0
N=C1CN=C=CN1  33
NC1=NC=C=NC1  34
NC1=NCC#[N+][CH-]1  44
NC1C=N[C]C=N1  50
NC12CN=C1C=N2  67

CC(=O)C(CO)CCl  0
C/C(O)=C(\CO)CCl  10
C[C@]1(O)OC[C@H]1CCl  13
C=C(O)C(CO)CCl  13
C[C@]1(O)OC[C@@H]1CCl  14

C=CC1=CC(=C)C(C)(Br)N1  0
C=C1[C@H](Br)C2=CC[C@]1(C)N2  52
C[C@]12CC=C3[C@@H](Br)[C@@]1(C)N32  68